Calculated reactions, lowest barriers found (gas phase, no zero-point energy; relative to separate molecules; products apart, ions in contact; closed-shell steps only; from a machine-learned potential, ±0.8 kcal/mol)

C=CC(=C)C.CC(S)OS(C)(=O)=O

| product | barrier (kcal/mol) | reaction energy (kcal/mol) |
|---|---|---|
| CC(C)=CCSC(C)OS(C)(=O)=O | 32.2 | -22.2 |
| CC(C)=CCCS(=O)(=O)OC(C)S | 56.6 | -20.2 |
| C/C=C(/C)CCS(=O)(=O)OC(C)S | 60.4 | -22.3 |
| C=C(C)CCOS(=C)(=O)OC(C)S | 68.2 | +37.9 |
| C=CC(C)COS(=C)(=O)OC(C)S | 71.2 | +37.3 |


CCOS(C)(=O)=O.CO

| product | barrier (kcal/mol) | reaction energy (kcal/mol) |
|---|---|---|
| CCOS(C)(=O)(O)OC | 41.7 | +36.7 |


CCOS(C)(=O)=O.CN=[N+]=[N-]

| product | barrier (kcal/mol) | reaction energy (kcal/mol) |
|---|---|---|
| CCN=[N+]=NC.CS(=O)(=O)[O-] | 40.8 | +21.8 |
| CCOS1(C)(=O)ON=NN1C | 56.4 | +53.9 |
| CCOS1(C)(=O)N=NN(C)O1 | 76.1 | +65.7 |
| CCOS(=O)[O-].CN=[N+]=NC | 86.5 | +46.9 |
| CCOS(=O)(=O)N(C)/N=N/C | 88.0 | -3.6 |


CCOS(C)(=O)=O.COO

| product | barrier (kcal/mol) | reaction energy (kcal/mol) |
|---|---|---|
| CCOS(C)(=O)(O)OOC | 44.0 | +39.1 |
| CCOS(C)(=O)(OC)OO | 85.5 | +46.5 |


COO.CS(=O)(=O)OCCc1ccc(Cl)cc1

| product | barrier (kcal/mol) | reaction energy (kcal/mol) |
|---|---|---|
| COOS(C)(=O)(O)OCCc1ccc(Cl)cc1 | 40.9 | +32.6 |


C=COC.CCOS(C)(=O)=O

| product | barrier (kcal/mol) | reaction energy (kcal/mol) |
|---|---|---|
| C=S(=O)(OCC)OC(C)OC | 52.8 | +26.7 |
| C=C(OC)S(C)(=O)(O)OCC | 81.1 | +58.3 |
| COCCCCOS(C)(=O)=O | 98.5 | -18.1 |


CCOS(C)(=O)=O.CN

| product | barrier (kcal/mol) | reaction energy (kcal/mol) |
|---|---|---|
| CCOS(C)(=O)(O)NC | 53.4 | +42.9 |
| C=N.CC.CS(=O)(=O)O | 60.8 | +12.6 |
| CCOS(=O)O.CNC | 70.8 | +11.8 |


BC.CCOS(C)(=O)=O

| product | barrier (kcal/mol) | reaction energy (kcal/mol) |
|---|---|---|
| CBCCOS(C)(=O)=O.[H][H] | 24.6 | +2.4 |
| BCCOS(C)(=O)=O.C | 34.9 | -0.5 |


C=[N+](C)[O-].CC(CCl)OS(C)(=O)=O

| product | barrier (kcal/mol) | reaction energy (kcal/mol) |
|---|---|---|
| CC(CCl)OS1(C)(=O)OCN(C)O1 | 37.5 | +28.3 |
| CC(CCl)OS(=O)(=O)CCN(C)O | 40.0 | -19.5 |
| C=NC.COS(=O)(=O)OC(C)CCl | 79.8 | -26.5 |


C=CCC(C)OS(C)(=O)=O.O=[O+][O-]

| product | barrier (kcal/mol) | reaction energy (kcal/mol) |
|---|---|---|
| C[C@@H](C[C@H]1COOO1)OS(C)(=O)=O | 4.9 | -57.3 |
| C[C@@H](C[C@@H]1COOO1)OS(C)(=O)=O | 7.2 | -55.9 |
| C=CCC(C)OS1(C)(=O)OOOO1 | 58.0 | +54.6 |


CCOS(C)(=O)=O.O=COO

| product | barrier (kcal/mol) | reaction energy (kcal/mol) |
|---|---|---|
| C=S(=O)(OCC)OC(O)OO | 53.6 | +48.3 |


CS(=O)(=O)OCCC(F)(F)F.O=COO

| product | barrier (kcal/mol) | reaction energy (kcal/mol) |
|---|---|---|
| CS(=O)(O)(OCCC(F)(F)F)OOC=O | 39.0 | +38.0 |